Calculated barriers (electronic energies, gas phase; relative to separate molecules; closed-shell steps only; machine-learned potential)

reaction, barrier (kcal/mol)
CCC1(S)N=C(O)CO1>>CCC(=S)/N=C(/O)CO,36.7 ± 0.7
CCC1(S)N=C(O)CO1>>CCc1nc(O)co1.S,38.1 ± 0.6
CCC1(S)N=C(O)CO1>>CCC1([S-])[NH+]=C(O)CO1,41.2 ± 0.7
CCC1(S)N=C(O)CO1>>CCC1(S)NC(=O)CO1,45.1 ± 0.7
CCC1(S)N=C(O)CO1>>C/C=C(S)\N=C(\O)CO,58.4 ± 0.7
CCC1(S)N=C(O)CO1>>CC/C(S)=N/C(O)C=O,61.6 ± 0.7
CCC1(S)N=C(O)CO1>>CC.OC1=NC(=S)OC1,81.7 ± 0.6
NN1CCPCC1F>>[NH3+]N1CCPC[C-]1F,72.3 ± 0.6
NN1CCPCC1F>>N=NCCPCCF,118.6 ± 0.6
O=C1SNC1=S.SC1=CC=CC1>>O=C(SC1=CC=CC1)C(=S)NS,11.7 ± 0.8
O=C1SNC1=S.SC1=CC=CC1>>O=C1SN=C1SC1C=C(S)CC1,17.4 ± 0.8
O=C1SNC1=S.SC1=CC=CC1>>O=C1SN[C@@H]1S[C@@H]1C=CC(S)=C1,24.0 ± 0.8
O=C1SNC1=S.SC1=CC=CC1>>S[C@@]12CC=C[C@@H]1OC1=C(NS1)S2,28.4 ± 0.9
CO[C@@H](C)[C@@H]1C[C@@H]1N>>C=C(CN)C(C)OC,64.9 ± 0.6
CO[C@@H](C)[C@@H]1C[C@@H]1N>>CO/C(C)=C/C(C)N,74.1 ± 2.1
C=NSCC#N.CN([S+]=O)C(=O)N(N)[O-]>>C=N/[S+]=C/C#[N+]C(O)(N(N)[O-])N(C)S[O-],55.8 ± 2.3
CC12CN1C(SC#CCl)=C2O>>CC12CN1C([S+]=C=CCl)=C2[O-],23.1 ± 0.8
CC12CN1C(SC#CCl)=C2O>>CC1=C(O)C(SC#CCl)=NC1,28.6 ± 2.1
CC12CN1C(SC#CCl)=C2O>>CC1CN1C(=C=O)SC#CCl,75.1 ± 0.8
OC1(CC=S)C=NCC1=S>>C=CSSC1=C(O)C=NC1,14.2 ± 0.7
OC1(CC=S)C=NCC1=S>>C=CSN1C=C(O)C(=S)C1,24.4 ± 0.8
OC1(CC=S)C=NCC1=S>>S=CC[C@@]12O[C@@H]1NCC2=S,73.0 ± 0.7
CC(=O)C(C)(C)OC(C)N>>CC(=O)C(C)(C)O.CC=N,47.7 ± 0.7
CC(=O)C(C)(C)OC(C)N>>C=C(O)C(C)(C)OC(C)N,68.2 ± 0.7
CC(=O)C(C)(C)OC(C)N>>C=COC(C)(C)C(C)=O.N,74.9 ± 0.7
CC(=O)C(C)(C)OC(C)N>>CC1(C)O[C@@H](N)C[C@@]1(C)O,84.5 ± 0.7
CC(=O)C(C)(C)OC(C)N>>C.CC(=O)C(C)(C)OC=N,89.9 ± 0.7